Easiest reactions found, calculated (gas phase, electronic energies; reactants and products apart; closed-shell steps only)

reaction, reaction energy, barrier (kcal/mol)
C=CCCO.Cl>>CC(Cl)CCO,-21.2 ± 0.4,35.1 ± 0.4
C=CCCO.Cl>>OCCCCCl,-18.3 ± 0.4,38.6 ± 0.4
C=CCF.CNC>>CN(C)CCCF,-22.3 ± 0.5,40.0 ± 0.5
C=CCF.CNC>>CC(CF)N(C)C,-21.3 ± 0.5,47.0 ± 0.5
C=CCF.CNC>>CNCC(C)CF,-27.9 ± 0.5,71.6 ± 0.6
C=CCF.CNC>>CCC(CF)NC,-28.2 ± 0.5,80.3 ± 0.6
C=Cc1ccncc1.N>>NCCc1ccncc1,-13.7 ± 0.6,48.5 ± 0.6
C=Cc1ccncc1.N>>C=CC1=CC(N)NC=C1,+11.5 ± 0.6,57.3 ± 0.6
C=Cc1ccncc1.N>>CC(N)c1ccncc1,-15.2 ± 0.6,57.9 ± 0.6
C=Cc1ccncc1.N>>C/C=C1/C=CN=CC1N,+15.0 ± 0.6,61.3 ± 0.7
C=Cc1ccncc1.N>>C=CC1=CC=NC(N)C1,+10.6 ± 0.6,64.2 ± 0.7
C=Cc1ccncc1.N>>C=C[C@H]1C=CN=C[C@@H]1N,+21.6 ± 0.6,70.2 ± 0.6
C=C1N=C(NN)C(=C)C1=C>>C=C1N[C-]([NH+]=N)C(=C)C1=C,+22.7 ± 0.7,34.7 ± 0.7
C=C1N=C(NN)C(=C)C1=C>>C=C1N/C(=N/N)C(=C)C1=C,+2.3 ± 0.7,56.6 ± 0.7
C=C1N=C(NN)C(=C)C1=C>>C=C1[C@]23CC[C@@]12N=C3NN,+77.9 ± 0.7,103.9 ± 2.2
C=C1N=C(NN)C(=C)C1=C>>C=C1C(=C)/C(=N/N)N=C1C,-8.2 ± 0.7,106.7 ± 0.7
C=C.Oc1ccccc1>>CCC1C=CC=CC1=O,-8.1 ± 0.4,34.2 ± 0.4
C=C.Oc1ccccc1>>O[C@@]12C=C[C@@H](C=C1)CC2,+2.5 ± 0.4,35.0 ± 0.4
C=C.Oc1ccccc1>>OC1=C[C@H]2C=C[C@@H]1CC2,+0.4 ± 0.4,36.0 ± 0.4
C=C.Oc1ccccc1>>CCOc1ccccc1,-18.0 ± 0.4,50.5 ± 0.4
C=C.Oc1ccccc1>>C=CC1C=CCC=C1O,+9.3 ± 0.4,64.2 ± 0.4
C=C.Oc1ccccc1>>C=CC1C=CCC(O)=C1,+8.1 ± 0.4,65.0 ± 0.4
CC(=O)NCC(CN)CCO>>CC(=O)NC[C-](C[NH3+])CCO,+62.4 ± 0.8,69.6 ± 0.8
CC(=O)NCC(CN)CCO>>C.NCC(CCO)CN=C=O,+20.9 ± 0.8,95.3 ± 0.8
CC(=O)NCC(CN)CCO>>C=NC(C)=O.NCCCCO,+38.7 ± 0.8,101.5 ± 0.8
CC(=O)NCC(CN)CCO>>C=N.CC(=O)NCCCCO,+27.7 ± 0.8,111.3 ± 0.8